[R]C1C=CCC1 with hydroxylamine (addition): calculated barriers for 7 substituents R (gas phase, no zero-point energy; relative to separate molecules; closed-shell steps only; lowest routes found; machine-learned potential, ±0.7 kcal/mol)

R = methylthio: CSC1C=CCC1.NO → CS[C@H]1CCC[C@@H]1ON

| R | barrier (kcal/mol) | reaction energy (kcal/mol) |
|---|---|---|
| ethyl | 49.2 | -16.7 |
| 4-fluorophenyl | 52.5 | -16.2 |
| methylthio | 52.0 | -16.6 |
| acetamido | 49.7 | -16.2 |
| oxiranyl | 52.1 | -17.2 |
| hydroxy | 49.6 | -17.7 |
| chloromethyl | 48.6 | -16.4 |